Ring closure (ring of 4): 10 computed examples (electronic energies, gas phase; closed-shell steps only)

barrier, reaction energy in kJ/mol
C=C=C(C(=C)C=C)N(C)S → C=CC1=C(N(C)S)C(=C)C1: 130 ± 3, -58 ± 3
C=C=C/C(N)=C\COC → C=C1C=C(N)C1COC: 140 ± 3, -42 ± 3
C=C=C1OCCCC1=C → C=C1CC2=C1OCCC2: 141 ± 2, -41 ± 2
C=C=C=C(N=C)N=O → C=C=C1CN=C1N=O: 144 ± 9, -10 ± 9
C=C/N=C(/Cl)C(=O)O → O=C(O)C1(Cl)CC=N1: 145 ± 2, +19 ± 2
C=C(/C=C/[SiH3])/C(=C/OC)SC → CO/C=C(\SC)C1=CC([SiH3])C1: 183 ± 3, +27 ± 3
C=CB1CCCC=N1 → C1=[B-]2CCCC=[N+]2C1: 198 ± 2, +108 ± 2
C=C(O)/C=C1\CNSC1 → OC1=CC2(CNSC2)C1: 204 ± 3, +36 ± 3
C=C(N)/C(C)=N/CO → CC1=C(N)CN1CO: 217 ± 2, +86 ± 2
C#CC(=C)[Si](C)(N)CC → C#C[C-]1C[NH2+][Si]1(C)CC: 254 ± 3, +228 ± 3